Lowest calculated barriers found (electronic energies, gas phase; relative to separate molecules; products apart, ions in contact; closed-shell steps only; from a machine-learned potential)

C=COC(N)(CC)C(C)=C=O

| product | reaction energy (eV) | barrier (eV) | kind |
|---|---|---|---|
| CC/C(N)=C(/C)C(=O)CC=O | -1.10 ± 0.03 | 0.91 ± 0.03 | [3,3] sigmatropic shift |
| CC=O.CCC(=N)C(C)=C=O | -0.06 ± 0.03 | 1.21 ± 0.03 | loss of acetaldehyde |
| C/C=C(/N)C(C)=C=O.C=CO | +0.67 ± 0.03 | 1.91 ± 0.03 |  |
| C=C1C(=O)[C@H](C)O[C@@]1(N)CC | -1.00 ± 0.03 | 2.27 ± 0.03 |  |
| C=CO/C(N)=C\C.CC#CO | +2.31 ± 0.03 | 2.61 ± 0.03 |  |


C=COOOC.NC(CBr)N=O

| product | reaction energy (eV) | barrier (eV) | kind |
|---|---|---|---|
| COOO[C@H](C)N[C@H](CBr)N=O | -0.99 ± 0.04 | 2.49 ± 0.04 | addition |


N[C@]1(S)C[C@@H](F)CN1

| product | reaction energy (eV) | barrier (eV) | kind |
|---|---|---|---|
| N=C1CC(F)CN1.S | +0.25 ± 0.02 | 1.14 ± 0.02 | loss of hydrogen sulfide |
| NC1=CC(F)CN1.S | +0.52 ± 0.02 | 1.29 ± 0.02 | loss of hydrogen sulfide |
| NCC(F)CC(N)=S | -0.22 ± 0.02 | 1.38 ± 0.02 |  |
| FC1CN=C(S)C1.N | +0.26 ± 0.02 | 2.46 ± 0.02 | loss of ammonia |
| F.NC1(S)CC=CN1 | +0.45 ± 0.02 | 2.59 ± 0.02 | loss of hydrogen fluoride |


C=N[C@H]1C[C@H](O)[C@@H](C)S1

| product | reaction energy (eV) | barrier (eV) | kind |
|---|---|---|---|
| C=N[C@H]1C=C[C@@H](C)S1.O | +0.63 ± 0.03 | 2.99 ± 0.03 | loss of water |
| C=NC1CC=C(C)S1.O | +0.49 ± 0.03 | 3.19 ± 0.03 | loss of water |
| C=C[C@@H](O)C[C@@H](S)N=C | +0.93 ± 0.03 | 3.25 ± 0.03 |  |
| C=NC(CC=O)[SH+][CH-]C | +3.03 ± 0.03 | 3.40 ± 0.03 |  |
| C=NC(CC=O)SCC | +0.54 ± 0.03 | 3.81 ± 0.03 |  |
| C=N[C@@H](C)S[C@H](C)C=O | +0.36 ± 0.03 | 3.92 ± 0.03 |  |
| C=C(O)C(C)S/C=N/C | +0.48 ± 0.03 | 4.15 ± 0.03 |  |
| C=N[C@@H]1S[C@H](C)C[C@H]1O | -0.02 ± 0.03 | 4.45 ± 0.03 |  |


C=CC1=C(OC)NC(C)([SiH3])C1

| product | reaction energy (eV) | barrier (eV) | kind |
|---|---|---|---|
| CC/C=C1/CC(C)([SiH3])NC1=O | -1.51 ± 0.03 | 2.09 ± 0.09 | [1,5] shift of a group |
| C=C[C@]1(C(=N)OC)C[C@]1(C)[SiH3] | +0.38 ± 0.03 | 2.35 ± 0.09 | [1,3] shift of a group |
| C=CC1=C([OH+]C)[N-]C(C)([SiH3])C1 | +2.76 ± 0.03 | 3.11 ± 0.03 | [1,3] hydrogen shift |
| C/C=C1\C[C@]2([SiH3])C[C@@]1(OC)N2 | +0.56 ± 0.03 | 3.30 ± 0.03 |  |


N=C(N)NCCCN

| product | reaction energy (eV) | barrier (eV) | kind |
|---|---|---|---|
| N=C([NH-])[NH2+]CCCN | +1.36 ± 0.02 | 2.13 ± 0.02 | [1,3] hydrogen shift |
| N=C([NH3+])[N-]CCCN | +1.92 ± 0.02 | 2.38 ± 0.02 | [1,3] hydrogen shift |
| C=CCN.N=C(N)N | +0.89 ± 0.02 | 2.51 ± 0.02 |  |
| N.N#CNCCCN | +0.89 ± 0.02 | 3.16 ± 0.02 | loss of ammonia |
| C=CCNC(=N)N.N | +0.72 ± 0.02 | 3.25 ± 0.03 | loss of ammonia |


N=C1C[C@H](F)C(F)=N[C@@H]1N

| product | reaction energy (eV) | barrier (eV) | kind |
|---|---|---|---|
| F.N=C1C=CC(F)=NC1N | +0.20 ± 0.03 | 2.82 ± 0.03 | loss of hydrogen fluoride |
| N=CC(=N)CC(F)C(=N)F | +0.37 ± 0.03 | 2.89 ± 0.03 |  |
| NC1=C(N)N=C(F)C(F)C1 | -0.11 ± 0.03 | 3.14 ± 0.03 | [1,3] hydrogen shift |
| C=C=N.N/C=N/C(F)=C/F | +2.05 ± 0.03 | 3.33 ± 0.03 | retro-[4+2] cycloaddition |
| C[C@H](F)/C(F)=N\[C@H](N)C#N | +0.36 ± 0.03 | 4.42 ± 0.03 |  |


CNC(C)OCCl

| product | reaction energy (eV) | barrier (eV) | kind |
|---|---|---|---|
| C/C=[NH+]/C.C=O.[Cl-] | +0.41 ± 0.02 | 0.85 ± 0.02 |  |
| C=O.CNC(C)Cl | +0.52 ± 0.02 | 1.21 ± 0.02 | loss of formaldehyde |
| C=COCCl.CN | +1.13 ± 0.02 | 3.10 ± 0.02 | loss of methylamine |
| CC=O.CNCCl | +0.32 ± 0.02 | 3.27 ± 0.02 | loss of acetaldehyde |
| C.C/N=C/OCCl | +0.49 ± 0.02 | 3.84 ± 0.09 | loss of methane |